Calculated start, saddle point and product (gas phase, no zero-point energy; machine-learned potential, ±0.8 kcal/mol)

C=CN(C)C#CCN1C=CC1 → C=C/C=N/CC#CN(C)C=C (ring opening)

Reactant (Å):
C -1.720 0.485 -3.171
C -1.103 0.271 -2.003
N 0.272 0.204 -1.826
C 1.154 0.422 -2.955
C 0.783 0.135 -0.583
C 1.253 0.069 0.527
C 1.706 -0.048 1.923
N 0.625 -0.313 2.868
C -0.530 0.523 2.841
C -1.429 -0.462 2.684
C -0.299 -1.461 2.581
H -1.186 0.642 -4.095
H -2.797 0.499 -3.198
H -1.658 0.123 -1.087
H 1.029 1.432 -3.354
H 0.933 -0.296 -3.744
H 2.178 0.289 -2.625
H 2.433 -0.855 2.016
H 2.201 0.870 2.240
H -0.538 1.595 2.973
H -2.499 -0.540 2.751
H -0.140 -1.873 1.584
H -0.244 -2.241 3.338

Transition state (Å), 28.3 kcal/mol above it:
C -1.589 0.472 -3.173
C -0.972 0.262 -2.005
N 0.404 0.223 -1.822
C 1.286 0.475 -2.943
C 0.902 0.213 -0.572
C 1.343 0.196 0.553
C 1.729 0.141 1.965
N 0.631 -0.330 2.830
C -0.533 0.366 2.726
C -1.525 -0.577 2.832
C -0.787 -1.762 2.541
H -1.056 0.652 -4.094
H -2.665 0.459 -3.203
H -1.528 0.093 -1.094
H 1.152 1.490 -3.325
H 1.074 -0.232 -3.746
H 2.311 0.347 -2.614
H 2.581 -0.520 2.110
H 2.018 1.134 2.327
H -0.566 1.431 2.525
H -2.527 -0.502 3.223
H -0.326 -1.864 1.570
H -0.934 -2.697 3.078

Product (Å), at -18.3 kcal/mol:
C -1.083 1.156 -4.066
C -0.816 1.047 -2.760
N 0.400 0.648 -2.225
C 1.507 0.343 -3.111
C 0.599 0.676 -0.898
C 0.805 0.696 0.292
C 1.028 0.675 1.735
N 0.499 -0.544 2.339
C -0.419 -0.385 3.206
C -1.067 -1.515 3.885
C -0.920 -2.787 3.504
H -0.352 0.946 -4.832
H -2.068 1.463 -4.375
H -1.562 1.266 -2.009
H 1.787 1.224 -3.693
H 1.227 -0.457 -3.797
H 2.351 0.022 -2.511
H 2.103 0.698 1.921
H 0.593 1.573 2.191
H -0.770 0.617 3.481
H -1.705 -1.268 4.723
H -0.297 -3.036 2.657
H -1.420 -3.586 4.031

Changing bonds at start, saddle and product (Å; atoms numbered as listed): N8-C11 1.50, 2.04, 2.90